Computed reactions, easiest found (gas phase, no zero-point energy; relative to separate molecules; machine-learned potential, ±4 kJ/mol)

reaction, reaction energy, barrier (kJ/mol)
CN(C)CC(=O)OP(=O)(O)O.FB(F)F>>CN(C)/C=C(\O[B-](F)(F)F)O[P+](O)(O)O,32,159